Computed reactions, easiest found (gas phase, electronic energies; products apart; ±2 kJ/mol)

C#CN(CF)[SiH](O)Br

| product | barrier (kJ/mol) | reaction energy (kJ/mol) |
|---|---|---|
| C#CN=C.O[SiH](F)Br | 146 | -26 |
| C=C=[N+](CF)[SiH]([O-])Br | 168 | 88 |
| C#C[NH+](CF)[SiH]([O-])Br | 206 | 175 |
| C#C/[N+]([CH2-])=[Si](/O)Br.F | 263 | 209 |